Addition, calculated barrier and reaction energy (electronic energies, gas phase; relative to separate molecules; closed-shell steps only; machine-learned potential)

barrier, reaction energy in kJ/mol
O=C1C/C1=C/F.SC1CCCP1>>OC1=C([C@@H](F)[C@H]2CP[C@@H](S)C2)C1  277 ± 4  -64 ± 4
C=CCCS.C=CO>>OCCC/C=C/CS  168 ± 2  -90 ± 2
C=CC(=C)OC.SCS>>CO/C(C)=C/CSCS  133 ± 3  -83 ± 3
C=CO.N#CCS>>C=COC(=N)CS  214 ± 2  -39 ± 2
CCCS.c1cc[nH]c1>>CC[C@@H](S)[C@H]1C=CCN1  281 ± 3  15 ± 3
C=CCS.O>>CC(O)CS  227 ± 1  -72 ± 1
C=P(C)(C)C.COCCS>>COC(CS)P(C)(C)(C)C  156 ± 3  23 ± 3
CC(C)(P)SO.CN(C#N)C#N>>CN(C#N)C(=N)OSC(C)(C)P  186 ± 4  -102 ± 4
FC(F)CS.Nc1ccccc1>>NC1=CCC(SCC(F)F)C=C1  247 ± 4  53 ± 4
C#[N+][O-].NCS>>O/N=C\NCS  78 ± 2  -141 ± 2